Isomers by computed energy, kJ/mol (electronic energies, gas phase; best shapes found; from a machine-learned potential, ±3 kJ/mol)

NC1C=CCCO1 < N/C=C/CCC=O < N=C/C=C\CCO < C=C/C=C\C(N)O < C1CO[C@@H]2N[C@@H]2C1
0, 15, 42, 46, 65

CC1=CCN(C(=O)C=N)O1 < C=CC1(C)ON=C(C=N)O1 < CC12CCN=CC(=NO1)O2 < CC1=CCC(C=N)(N=O)O1 < C=C=C(C)O/N=C(\O)C=N < C=CC(=C)OC(C=N)N=O < C[C@@]12OC3=CNC[C@@H]1N3O2
0, 17, 53, 81, 131, 186, 315

C1CC2SON=C2N1 < C=CC1SON=C1N < C=CC1SONC1=N < C/C=C/SONC#N
0, 25, 72, 112

CCCC(=O)/N=C/OC < CC[C@H]1C=N[C@H](OC)O1 < CC[C@@H]1O[C@H]1N(C)C=O < C/C=C\C(O)/N=C/OC < CCC(=O)/C=N\COC < CC[C@@H]1O[C@H]1/N=C/OC
0, 54, 64, 97, 104, 126

NCN[C@@](N)(C=O)[C@@]1(N)C=N1 < [NH-][N+]1=C(C(N)(C=O)NCN)C1 < NCNC(N)(C=O)C1=CN1N
0, 214, 222

C[C@@]12CN[C@@H](CN1)CO2 < C=NC1(C)CNCCO1 < C/N=C(/C)CNCC=O < C=NCCO/C(C)=N\C < C=NC(=C)CNCCO < C=NC1(C)CN1CCO < C=NCC(C)(N=C)[OH+][CH2-]
0, 50, 76, 96, 117, 146, 465